Isomers, calculated energies in kcal/mol (gas phase, no zero-point energy; best shapes found; ±0.6 kcal/mol)

N#CCC(=O)/C(O)=C\N < N#C/C=C(\O)C(=O)CN < N#CCC(=O)C(=O)CN < N=C=CC(=O)C(=O)CN < N#CC/C(O)=C(\[O-])C=[NH2+] < N#C/C=C1/OC1(O)CN
0.0, 3.1, 4.5, 21.0, 24.9, 31.2

N#CCCC=N < N=NC1=CCC1 < C=C=NNC=C < C1CC2NN=C12 < C1CC2N=[NH+][C-]12
0.0, 54.7, 56.6, 77.9, 91.3

C/C=C/C(CC(N)=O)OC < CC[C@H]1N=C(O)C[C@@H]1OC < C/C=C/C(CC(=N)O)OC < CC[C@H]1[C@@H](OC)[C@H]1C(=N)O
0.0, 0.2, 12.5, 21.8

C1CC2COP(C2)N1 < C[C@H]1NP2C[C@@H]1CO2 < C=CC1COP(N)C1 < C=CC(C)COP=N < C=CC(=C)CP([NH3+])[O-] < C=CC(C=O)CPN < C=CC(/C=P/N)CO < C=CC(CO)CP=N
0.0, 1.3, 13.3, 26.9, 32.9, 42.0, 48.7, 50.7